Calculated barriers (gas phase, electronic energies; relative to separate molecules; from a machine-learned potential, ±0.4 kcal/mol)

From C#CC(C)Br.[SiH4]
→ C=C=CC.[SiH3]Br: barrier 34.5 kcal/mol
→ CC(Br)/C=C/[SiH3]: barrier 51.8 kcal/mol
→ C=C([SiH3])C(C)Br: barrier 54.1 kcal/mol
→ CC(Br)C#C[SiH3].[H][H]: barrier 69.0 kcal/mol